Calculated reactions, lowest barriers found (gas phase, no zero-point energy; relative to separate molecules; from a machine-learned potential)

ClC1C=CC1.O=C=C(F)F
  O=C1[C@@H]2C[C@@H](Cl)[C@@H]2C1(F)F   reaction energy -242 ± 3 kJ/mol; barrier 71 ± 3 kJ/mol
  O=C(Cl)C(F)(F)C1C=CC1   reaction energy -263 ± 3 kJ/mol; barrier 83 ± 3 kJ/mol
  O=CC(F)(F)[C@@H]1C=C[C@H]1Cl   reaction energy -229 ± 3 kJ/mol; barrier 148 ± 9 kJ/mol

---

O=c1cc(O)oo1.S=C1NCS1
  O=C1OOC(=O)C1SC1NCS1   reaction energy -21 ± 4 kJ/mol; barrier 186 ± 4 kJ/mol